Calculated reaction energies (gas phase, electronic energies; products apart; closed-shell steps only)

reaction, reaction energy (kcal/mol)
CCc1ccc(C(C)(C)C)o1>>C/C=C1/C=CC(C(C)(C)C)O1  13.7 ± 0.4
CCc1ccc(C(C)(C)C)o1>>CCC(=O)CC#CC(C)(C)C  29.9 ± 0.4
CO[C@H]1CPC[C@H]1C>>C=CC(C)CPOC  8.1 ± 0.6
CO[C@H]1CPC[C@H]1C>>C=PCC(C)COC  20.8 ± 0.6
[N-]=[N+]=NC(=O)CC(=O)OCC(F)(F)F>>N#N.O=C=NCC(=O)OCC(F)(F)F  -53.9 ± 1.0
[N-]=[N+]=NC(=O)CC(=O)OCC(F)(F)F>>O=C=CC(=O)OCC(F)(F)F.[N-]=[N+]=N  27.6 ± 1.0
[N-]=[N+]=NC(=O)CC(=O)OCC(F)(F)F>>O=C=N/N=N\CC(=O)OCC(F)(F)F  18.7 ± 1.0
NOC1=C(OC(O)CO)C1>>NOC1CC1=O.O=CCO  -4.1 ± 0.7
NOC1=C(OC(O)CO)C1>>NOC1=C(O)C1.O=CCO  18.9 ± 0.7
NOC1=C(OC(O)CO)C1>>NOC1CC1=O.O/C=C/O  7.7 ± 0.7
NOC1=C(OC(O)CO)C1>>NO[C@H]1C[C@]12OC[C@H](O)O2  -33.6 ± 0.7
NOC1=C(OC(O)CO)C1>>NOC1=C(O)C1.O/C=C/O  30.7 ± 0.7